Calculated reactions (gas phase, no zero-point energy; relative to separate molecules; closed-shell steps only; machine-learned potential)

product, barrier (kJ/mol)

CC[C@H](C)[C@H](Br)CBr
Br.CC/C(C)=C/CBr	236 ± 2  (loss of hydrogen bromide)
Br.CCC(C)/C=C/Br	239 ± 2  (loss of hydrogen bromide)
Br.CCC(C)/C=C\Br	245 ± 2  (loss of hydrogen bromide)
Br.C=C(Br)C(C)CC	265 ± 2  (loss of hydrogen bromide)

---

C1=C2CCON12.O=C1ON=C1Cl
O=C1C(Cl)=NOC23[CH-][N+]12OCC3	34 ± 4
O=C1C(Cl)=NO[C@H]2N3OCC[C@]123	80 ± 4

---

C1=NC[C@H]2CC[C@@H]12
C1=CCN=C1.C=C	279 ± 9  (retro-[2+2] cycloaddition)
C1=CNC=CCC1	283 ± 2
[C-]#[N+]CC1CCC1	333 ± 2

---

C=CC(C)(S)OCC
C=CC(C)=S.CCO	160 ± 2  (loss of ethanol)
C/C=C(\C)S.CC=O	201 ± 2  (loss of acetaldehyde)
CCO[C@]1(C)S[C@H]1C	234 ± 2
C=C=C(C)OCC.S	259 ± 2  (loss of hydrogen sulfide)
C=CC(=C)S.CCO	283 ± 2  (loss of ethanol)
C=C.CCOC(C)=S	315 ± 3  (loss of ethylene)
C.C=CC(=S)OCC	324 ± 3  (loss of methane)

---

CC(C)CCCC1CC1
CC/C=C\CCC(C)C	333 ± 8

---

CNC(=O)C(F)/C=C(/Br)OC
C/N=C(/O)C(F)/C=C(/Br)OC	220 ± 3  ([1,3] hydrogen shift)
CN=C=O.COC(Br)/C=C/F	284 ± 3

---

C=CCNCS.O=COCS
C=CCNCSC(O)OCS	196 ± 3  (addition)
O[C@H]1OCSC[C@@H]1CNCS	210 ± 3
SCN/C=C\COCOCS	211 ± 3  (addition)
O=COCSCCCNCS	250 ± 4  (addition)
OC(/C=C/CNCS)OCS	344 ± 3  (addition)

---

CC(O)C=C=N.CC1C[Si]1(C)C
CCC[Si](C)(C)OC(C)C=C=N	97 ± 4
C[C@H](O)C[C@@]1(C)C[Si]1(C)C.[C-]#[NH+]	322 ± 4